Computed barriers for different R in [R]C=C=C with hydroxyborane (addition) (gas phase, electronic energies; relative to separate molecules; lowest routes found; ±2 kJ/mol)

R = chloromethyl: BO.C=C=CCCl → C=C(BO)CCCl

| R | barrier (kJ/mol) | reaction energy (kJ/mol) |
|---|---|---|
| trifluoromethoxy | 70 | -220 |
| chloromethyl | 73 | -206 |
| bromo | 82 | -216 |
| acetoxy | 64 | -227 |
| oxiranyl | 78 | -200 |
| allyl | 68 | -200 |